Calculated relative energies of isomers, kcal/mol (gas phase, electronic energies; best shapes found; from a machine-learned potential)

CBCCC(CC)CO  0.0
CCCC(CC)[BH-]1C[OH+]1  7.8 ± 0.6
B[C@H](C)C[C@@H](CC)CO  13.5 ± 0.6
BC(CC)(CO)CCC  13.6 ± 0.6
[BH3-]C(C=[OH+])(CC)CCC  24.4 ± 0.6

O=C(CCO)C(O)O  0.0
OC(O)C1(O)CCO1  8.8 ± 0.3
OCC[C@]1(O)O[C@@H]1O  15.8 ± 0.3

Cc1cncc(N)c1  0.0
CC1=CC(=N)CN=C1  25.3 ± 0.6
CC1=C=C(N)CN=C1  65.7 ± 0.6
C=N/C=C(/C)C#CN  68.3 ± 0.6
CC1=C=C([NH-])C[NH+]=C1  80.5 ± 2.1

C=C1OP=C2CCCP12  0.0
C=CP1C(=O)CCC1=P  17.4 ± 0.7
C=CP1C(=C)OPC1=C  19.3 ± 0.7
C#CP(C=C)C(=C)PO  41.3 ± 0.7

CC1=CC(=O)C(=N)C1  0.0
C=C1CC(=N)C(=O)C1  10.1 ± 0.6
C=C(C)CC(=O)C#N  15.0 ± 0.6
CC1=CC(C#N)OC1  15.3 ± 0.6
C=C(C)/C=C(/O)C#N  18.2 ± 0.6
C=C(C)CN=C=C=O  61.9 ± 0.6

C=N/N=C/C=C\N  0.0
C=N/N=C/C=C/N  4.0 ± 0.5
C=N/N=C\C=C\N  5.4 ± 0.5
C/N=N/C=C\C=N  13.4 ± 0.5
C/N=N\C=C/C=N  22.1 ± 0.5
C=NN1C=CC1N  30.4 ± 0.5

BrC1NCCO1  0.0
OCC/N=C\Br  8.1 ± 0.4
OCC/N=C/Br  11.5 ± 0.4
BrC1[NH2+]C[CH-]O1  79.0 ± 0.4

Cc1n[nH]oc1=O  0.0
Cc1nnoc1O  0.0
Cc1[nH+]noc1[O-]  8.7 ± 0.5
C=C1NNOC1=O  19.9 ± 0.5

C=C[C@H]1C(Br)=NC[C@H]1C  0.0
CC1C=NC(Br)=CCC1  0.7 ± 0.6
C=C/C=C(/Br)N/C=C/C  17.7 ± 0.6

CN1SCN=S1N  0.0
CN1SCN1SN  15.2 ± 0.5
C/N=[S+]/C[N-]SN  28.0 ± 2.1
C=[N+](SN)N(C)[S-]  30.4 ± 0.5